[3,3] sigmatropic shift: 12 computed examples (gas phase, electronic energies; closed-shell steps only)

(barrier, reaction energy; eV)
C/C=C1\CNC(=S)C1CBr | C=C1[C@H](CBr)C(=N)S[C@@H]1C | 2.82 ± 0.03 | 0.25 ± 0.03
FC(F)(F)C1=C[C@H]2C=CC[C@@H]1C2 | C=C[C@H]1[C@H]2CC=C(C(F)(F)F)[C@@H]12 | 1.98 ± 0.04 | 0.96 ± 0.04
C[Si](C)(C)C1=C[C@H]2C=CC[C@@H]1C2 | C=C[C@H]1[C@H]2CC=C([Si](C)(C)C)[C@@H]12 | 1.97 ± 0.04 | 0.96 ± 0.04
C#CC(C)(C)ON=C | CC(C)=C=CCN=O | 1.60 ± 0.02 | 0.16 ± 0.02
CC#C[C@H]1CC=C[C@H]1O | CC1=C=CCC1/C=C/O | 3.29 ± 0.02 | 2.07 ± 0.09
O=C=C1NC1C(=O)F | N=C1C=C(F)OC1=O | 1.27 ± 0.02 | -1.76 ± 0.02
CC#CSC(=O)C(=S)Br | CC(=C=S)SC(Br)=C=O | 0.87 ± 0.03 | -0.04 ± 0.03
FCC1=C[C@H]2C=CC[C@@H]1C2 | C=C[C@H]1[C@H]2CC=C(CF)[C@@H]12 | 1.98 ± 0.03 | 0.95 ± 0.03
CCC1=C[C@H]2C=CC[C@@H]1C2 | C=C[C@H]1[C@H]2CC=C(CC)[C@@H]12 | 1.99 ± 0.02 | 0.96 ± 0.02
CN1C=NCNC1=C=O | C=NC1C(=O)C(=N)N1C | 1.94 ± 0.03 | -0.07 ± 0.03
C/C=C\OC(C)([SiH3])C(N)=S | C/C([SiH3])=C(/N)SC(C)C=O | 1.49 ± 0.03 | 0.02 ± 0.03
BrC1=C[C@H]2C=CC[C@@H]1C2 | C=C[C@H]1[C@H]2CC=C(Br)[C@@H]12 | 1.98 ± 0.03 | 0.97 ± 0.03